Loss of ethylene: 12 computed examples (gas phase, no zero-point energy; products apart; closed-shell steps only; machine-learned potential, ±0.6 kcal/mol)

barrier, reaction energy in kcal/mol
CCO/C(CC)=C(\C)N>>C=C.CCC(=O)C(C)N  44.3  6.7
C#CC(N)(C=C)CC>>C#C/C(N)=C\C.C=C  58.1  19.9
C#CC(N)(C=C)CC>>C=C.C=C=C(N)C=C  56.3  20.9
CCOC#CC#CC(C)=S>>C=C.CC(=S)C#CC=C=O  31.8  -8.3
CCC(=O)C#CC=S>>C=C.O=C=C=CC=S  52.5  29.3
C#C/C(CC)=N\N=C>>C=C.C=C=C=NN=C  64.4  40.9
C[Se](=O)CCF>>C=C.C[Se](=O)F  55.5  12.7
CCOC(C#N)(C=N)SC>>C=C.CSC(O)(C#N)C=N  67.2  15.6
C=CC1(O)COCN=C1C>>C=C.CC1=NCOCC1=O  87.5  15.9
C[Se](=O)CCCl>>C=C.C[Se](=O)Cl  59.2  12.8
CCC(Cl)N=C=O>>C=C.O=C/N=C\Cl  72.2  44.8
C#CN(CC)[C@H](C)[C@H]1OCS1>>C=C.C=C=N[C@H](C)[C@H]1OCS1  49.3  5.7